Calculated barriers (gas phase, electronic energies; relative to separate molecules)

Reactant: OB(O)/C=C/C=N\C(F)F
Product: OB(O)C(F)/C=C\N=C\F
Barrier: 1.77 ± 0.03 eV

Reactant: OB(O)/C=C/C=N\C(F)F
Product: O[B-](O)=C/C=C\[NH+]=C(F)F
Barrier: 3.50 ± 0.03 eV

Reactant: C=C/C=N\[Si](C)(C)C
Product: C[Si](C)(C)N1C=CC1
Barrier: 2.17 ± 0.02 eV

Reactant: C=C/C=N\[Si](C)(C)C
Product: C[Si]1(C)CCC=CN1
Barrier: 2.99 ± 0.02 eV

Reactant: C=C/C=N\[Si](C)(C)C
Product: C[Si](C)(C)CC1C=N1
Barrier: 3.22 ± 0.09 eV

Reactant: C=C/C=N\[Si](C)(C)C
Product: C.C[Si]1(C)C=CC=N1
Barrier: 3.53 ± 0.02 eV

Reactant: C=C/C=N\[Si](C)(C)C
Product: C.C=C=CN=[Si](C)C
Barrier: 3.55 ± 0.02 eV

Reactant: C=C/C=N\[Si](C)(C)C
Product: C=C.[C-]#[N+][Si](C)(C)C
Barrier: 3.59 ± 0.02 eV

Reactant: C=C/C=N\[Si](C)(C)C
Product: C[Si]1(C)CCCC=N1
Barrier: 3.76 ± 0.03 eV

Reactant: CS/N=C1\OC(NN)=C1C
Product: CSN=C=C(C)C(=O)NN
Barrier: 0.29 ± 0.03 eV

Reactant: Cc1csc(S)c1.N/C(F)=C\F
Product: CC1=CSC(=S)[C@@H]1[C@](N)(F)CF
Barrier: 0.57 ± 0.04 eV

Reactant: Cc1csc(S)c1.N/C(F)=C\F
Product: CC1=CSC(=S)[C@@H]1[C@H](F)[C@@H](N)F
Barrier: 1.28 ± 0.04 eV

Reactant: Cc1csc(S)c1.N/C(F)=C\F
Product: C[C@@]1([C@@H](F)C(=N)F)C=C(S)SC1
Barrier: 1.53 ± 0.04 eV

Reactant: Cc1csc(S)c1.N/C(F)=C\F
Product: C[C@@]1([C@H](F)C(=N)F)C=C(S)SC1
Barrier: 1.62 ± 0.04 eV

Reactant: C=CC/C=C\C=N\Br
Product: C=C/C=C/C=C\NBr
Barrier: 1.23 ± 0.02 eV

Reactant: C=CC/C=C\C=N\Br
Product: BrN1C=C[C@H]2C[C@@H]1C2
Barrier: 1.91 ± 0.09 eV

Reactant: C=CC/C=C\C=N\Br
Product: C[C@@H]1C[C@@H]1C=C=NBr
Barrier: 2.07 ± 0.02 eV

Reactant: CC(C)[C@@]1(S)O[C@H]1F
Product: CC(C)C(=S)C(O)F
Barrier: 1.58 ± 0.02 eV

Reactant: CC(C)[C@@]1(S)O[C@H]1F
Product: CC(C)C(=S)OCF
Barrier: 3.00 ± 0.02 eV